Calculated start, saddle point and product (gas phase, no zero-point energy; from a machine-learned potential, ±3 kJ/mol)

CC1=NC(=N)OC(C)N1C → C/N=C(\C)N=C=N.CC=O (retro-[4+2] cycloaddition)

Start (Å)
C 1.463 -0.319 2.056
C 0.470 -0.569 0.965
N -0.056 -1.751 0.893
C -1.110 -1.963 0.005
N -1.767 -3.040 -0.094
O -1.532 -0.904 -0.757
C -0.505 -0.007 -1.104
C -1.145 1.101 -1.899
N 0.145 0.451 0.117
C 0.946 1.659 0.038
H 1.557 -1.232 2.634
H 2.437 -0.041 1.654
H 1.127 0.486 2.710
H -1.386 -3.692 0.587
H 0.238 -0.542 -1.714
H -1.706 0.646 -2.711
H -0.403 1.771 -2.324
H -1.833 1.661 -1.269
H 0.324 2.489 -0.280
H 1.349 1.899 1.014
H 1.777 1.552 -0.667

Saddle point (Å), 201 kJ/mol above the start
C 1.225 -0.088 2.317
C 0.548 -0.469 1.026
N -0.116 -1.661 1.109
C -0.760 -2.225 0.178
N -1.155 -3.193 -0.474
O -1.817 -0.771 -0.535
C -1.040 -0.200 -1.320
C -1.359 1.170 -1.830
N 0.577 0.241 -0.052
C 1.238 1.532 -0.064
H 1.165 -0.927 3.003
H 2.270 0.168 2.156
H 0.732 0.772 2.770
H -0.604 -4.029 -0.313
H -0.366 -0.799 -1.941
H -2.104 1.054 -2.619
H -0.483 1.650 -2.259
H -1.786 1.783 -1.040
H 0.505 2.318 -0.246
H 1.756 1.767 0.865
H 1.962 1.559 -0.878

Product (Å), 112 kJ/mol from the start
C 0.485 -0.319 2.350
C 0.797 -0.709 0.940
N 0.522 -2.070 0.644
C 0.318 -2.448 -0.503
N -0.074 -2.889 -1.569
O -1.944 1.095 0.382
C -1.798 0.424 -0.614
C -1.344 0.957 -1.934
N 1.243 0.044 0.019
C 1.470 1.441 0.356
H 0.327 -1.200 2.962
H 1.287 0.283 2.774
H -0.426 0.285 2.356
H 0.600 -3.195 -2.256
H -1.994 -0.663 -0.583
H -2.042 0.649 -2.713
H -0.377 0.505 -2.165
H -1.256 2.038 -1.905
H 0.538 1.930 0.647
H 2.183 1.550 1.178
H 1.874 1.950 -0.514

Changing bonds at start, saddle and product (Å; atoms numbered as listed): C4–O6 1.37, 1.93, 4.30; C7–N9 1.46, 2.10, 3.13


C[C@H](S)[C@H](C)C(C)(C)N → C=CC(C)C(C)(C)N.S (loss of hydrogen sulfide)

Start (Å)
C -1.235 -0.230 -2.189
C -0.144 -0.981 -1.440
S -0.767 -2.589 -0.825
C 0.712 -0.163 -0.443
C 1.792 -1.066 0.152
C -0.006 0.698 0.628
C 1.022 1.242 1.626
C -1.079 -0.052 1.410
N -0.680 1.807 -0.067
H -0.831 0.687 -2.619
H -1.623 -0.859 -2.988
H -2.051 0.059 -1.534
H 0.578 -1.326 -2.185
H -1.889 -2.143 -0.254
H 1.223 0.570 -1.083
H 2.620 -0.491 0.558
H 1.389 -1.700 0.940
H 2.192 -1.727 -0.617
H 0.538 1.978 2.270
H 1.435 0.460 2.264
H 1.847 1.735 1.108
H -0.691 -0.973 1.842
H -1.929 -0.289 0.775
H -1.439 0.580 2.225
H 0.014 2.406 -0.501
H -1.161 2.382 0.615

Saddle point (Å), 276 kJ/mol above the start
C -1.368 -0.396 -2.006
C -0.055 -0.703 -1.589
S -1.358 -3.025 -0.538
C 0.782 -0.110 -0.507
C 1.614 -1.196 0.182
C 0.121 0.893 0.465
C 1.168 1.404 1.461
C -1.035 0.279 1.246
N -0.416 2.001 -0.339
H -1.819 0.501 -1.607
H -1.580 -0.610 -3.049
H -1.817 -1.395 -1.452
H 0.477 -1.447 -2.171
H -1.596 -2.435 0.639
H 1.501 0.487 -1.100
H 2.451 -0.765 0.726
H 0.994 -1.778 0.861
H 2.010 -1.889 -0.558
H 0.734 2.214 2.047
H 1.496 0.629 2.153
H 2.044 1.794 0.939
H -0.694 -0.561 1.849
H -1.831 -0.066 0.591
H -1.449 1.027 1.924
H 0.345 2.508 -0.776
H -0.880 2.661 0.274

Product (Å), 72 kJ/mol from the start
C -1.200 -0.132 -2.172
C 0.009 -0.504 -1.747
S -1.906 -3.503 0.024
C 0.863 0.048 -0.626
C 1.590 -1.127 0.035
C 0.170 0.976 0.399
C 1.196 1.460 1.431
C -0.973 0.288 1.140
N -0.398 2.116 -0.336
H -1.735 0.692 -1.728
H -1.655 -0.652 -3.004
H -1.587 -2.377 -0.628
H 0.490 -1.324 -2.274
H -2.158 -2.841 1.158
H 1.635 0.667 -1.104
H 2.339 -0.798 0.750
H 0.890 -1.790 0.543
H 2.100 -1.718 -0.726
H 0.740 2.232 2.054
H 1.535 0.663 2.091
H 2.067 1.894 0.937
H -0.607 -0.550 1.733
H -1.734 -0.071 0.452
H -1.442 0.997 1.824
H 0.326 2.563 -0.887
H -0.723 2.812 0.327

Bond lengths, start to saddle to product (Å; atoms in order): C1–H12 1.09, 1.23, 2.75; C2–S3 1.83, 2.86, 3.97; S3–H12 3.03, 1.92, 1.34